Calculated reactions, lowest barriers found (electronic energies, gas phase; relative to the pair in contact; products in contact; from a machine-learned potential)

reactant: C=CCCl.O=[N+]=O
product: O=[N+](O)C/C=C\Cl
reaction energy: -37.4 ± 0.5 kcal/mol
barrier: 2.3 ± 0.5 kcal/mol

reactant: C=CCCl.O=[N+]=O
product: O=[N+](O)C/C=C/Cl
reaction energy: -34.6 ± 0.5 kcal/mol
barrier: 3.0 ± 0.5 kcal/mol

reactant: C=CCCl.O=[N+]=O
product: C=C[CH+]Cl.O=[NH+][O-]
reaction energy: -12.7 ± 0.5 kcal/mol
barrier: 18.4 ± 0.5 kcal/mol

reactant: C=CCCl.O=[N+]=O
product: O=[NH+][O-].[CH2+]/C=C/Cl
reaction energy: -13.0 ± 0.5 kcal/mol
barrier: 18.4 ± 0.5 kcal/mol

reactant: CC/C=C\CCl.C[S-]
product: CC/C=C\CSC.[Cl-]
reaction energy: -32.0 ± 0.6 kcal/mol
barrier: 6.2 ± 0.6 kcal/mol

reactant: ClC/C=C/c1ccccc1.[Br-]
product: BrC/C=C/c1ccccc1.[Cl-]
reaction energy: 5.6 ± 0.9 kcal/mol
barrier: 17.4 ± 0.8 kcal/mol

reactant: ClC/C=C/c1ccccc1.[Br-]
product: C=CC(Br)c1ccccc1.[Cl-]
reaction energy: 7.6 ± 0.8 kcal/mol
barrier: 26.7 ± 0.8 kcal/mol

reactant: ClC/C=C/c1ccccc1.[Br-]
product: C=C[CH-]c1ccccc1.ClBr
reaction energy: 40.1 ± 2.1 kcal/mol
barrier: 54.2 ± 2.1 kcal/mol

reactant: FC(F)/C=C/CCl.[OH-]
product: FC(F)/[C-]=C/CCl.O
reaction energy: -0.2 ± 0.6 kcal/mol
barrier: 4.3 ± 0.6 kcal/mol

reactant: FC(F)/C=C/CCl.[OH-]
product: FC(F)/C=C/[CH-]Cl.O
reaction energy: -9.4 ± 0.6 kcal/mol
barrier: 6.8 ± 0.6 kcal/mol

reactant: FC(F)/C=C/CCl.[OH-]
product: OC/C=C/C(F)F.[Cl-]
reaction energy: -38.3 ± 0.6 kcal/mol
barrier: 10.3 ± 0.6 kcal/mol

reactant: C[C+](C)C.ClC/C=C\C1CC1
product: CC(C)(C)CC[CH+]/C=C\CCl
reaction energy: -22.2 ± 0.8 kcal/mol
barrier: 5.7 ± 0.8 kcal/mol

reactant: CC(=O)[O-].Cl/C=C/CCl
product: CC(=O)OC/C=C/Cl.[Cl-]
reaction energy: -8.1 ± 0.6 kcal/mol
barrier: 14.2 ± 0.7 kcal/mol

reactant: CC(=O)[O-].Cl/C=C/CCl
product: C=CC(Cl)OC(C)=O.[Cl-]
reaction energy: -8.6 ± 0.6 kcal/mol
barrier: 22.5 ± 0.7 kcal/mol

reactant: CC(=O)[O-].Cl/C=C/CCl
product: CC(=O)O/C=C\CCl.[Cl-]
reaction energy: -9.2 ± 0.6 kcal/mol
barrier: 36.4 ± 0.6 kcal/mol